Easiest calculated reactions found for C=C/C=C/C(C)=O, by partner (electronic energies, gas phase; relative to separate molecules; from a machine-learned potential, ±0.6 kcal/mol)

barrier and reaction energy in kcal/mol
hydrogen chloride → C/C=C\C(Cl)C(C)=O   31   -11
pyrrole → C=C[C@H]1[C@H](C(C)=O)[C@H]2C=C[C@@H]1N2   21   1
hydrogen fluoride → C=CC(F)/C=C(/C)O   22   2
ozone → C=C[C@H]1OOO[C@@H]1C(C)=O   3   -50
dimethylamine → C=C/C=C/C(C)(O)N(C)C   29   -8